Computed reactions, easiest found (gas phase, no zero-point energy; products apart; closed-shell steps only)

Start: O=C(O)Cn1cccc1
* O=C(O)CC1C=CC=N1, barrier 61.0 ± 0.6 kcal/mol, ΔE = 7.0 ± 0.6 kcal/mol
* OC(O)=Cn1cccc1, barrier 71.7 ± 0.6 kcal/mol, ΔE = 25.4 ± 0.6 kcal/mol
* Cn1cccc1.O=C=O, barrier 77.5 ± 0.6 kcal/mol, ΔE = -7.3 ± 0.6 kcal/mol
* O.O=C=Cn1cccc1, barrier 77.5 ± 0.6 kcal/mol, ΔE = 43.5 ± 0.6 kcal/mol


Start: NCC1OCC=C(F)C1=O
* C=N.OC1=COCC=C1F, barrier 47.2 ± 0.7 kcal/mol, ΔE = 38.9 ± 0.7 kcal/mol
* O=C1[C@H](F)[C@@H]2CO[C@H]1CN2, barrier 54.1 ± 0.7 kcal/mol, ΔE = -2.5 ± 0.7 kcal/mol
* O[C@]12NC[C@H]1OCC=C2F, barrier 67.8 ± 2.1 kcal/mol, ΔE = 14.2 ± 0.7 kcal/mol
* NCC1=C(O)C(F)=CCO1, barrier 79.8 ± 0.7 kcal/mol, ΔE = 6.6 ± 0.7 kcal/mol
* NCC1OC=CC(F)=C1O, barrier 83.6 ± 0.7 kcal/mol, ΔE = 6.0 ± 0.7 kcal/mol


Start: O=[N+]([O-])CC(O)O
* C=[N+]([O-])O.O=CO, barrier 35.8 ± 0.5 kcal/mol, ΔE = 16.3 ± 0.5 kcal/mol
* O.O=CC[N+](=O)[O-], barrier 49.0 ± 0.5 kcal/mol, ΔE = 15.5 ± 0.5 kcal/mol
* C=C(O)O.O=NO, barrier 63.8 ± 0.5 kcal/mol, ΔE = 15.8 ± 0.5 kcal/mol
* [O-]/[N+](O)=C\C(O)O, barrier 67.3 ± 0.5 kcal/mol, ΔE = 14.1 ± 0.5 kcal/mol
* O=NOCC(O)O, barrier 68.1 ± 0.5 kcal/mol, ΔE = 3.3 ± 0.5 kcal/mol
* [O-]/[N+](O)=C/C(O)O, barrier 70.2 ± 0.5 kcal/mol, ΔE = 17.5 ± 0.5 kcal/mol


Start: CCC1(O)NC(C)=C(C)P1O
* CCC(=O)P(O)/C(C)=C(/C)N, barrier 37.3 ± 0.8 kcal/mol, ΔE = 7.5 ± 0.8 kcal/mol
* CCc1nc(C)c(C)p1O.O, barrier 54.3 ± 0.8 kcal/mol, ΔE = 13.2 ± 0.8 kcal/mol
* CC.Cc1nc(O)p(O)c1C, barrier 92.5 ± 0.8 kcal/mol, ΔE = 15.9 ± 0.8 kcal/mol